Substituent effects on [R]C1CC(=O)NC1=O ([1,3] hydrogen shift), computed (electronic energies, gas phase; closed-shell steps only; lowest routes found; machine-learned potential, ±0.7 kcal/mol)

R = oxiranyl: O=C1C[C@H]([C@@H]2CO2)C(=O)N1 → O=C1CC(C2CO2)=C(O)N1

barrier, reaction energy (kcal/mol)
R = chloro, 80.0, 21.2
R = methoxymethyl, 84.3, 21.8
R = fluoro, 85.6, 26.6
R = bromo, 78.9, 21.7
R = cyanomethyl, 80.0, 25.1
R = dihydroxyboryl, 73.3, 15.8
R = fluoromethyl, 77.5, 23.0
R = isopropenyl, 77.6, 18.4
R = trimethylsilyl, 73.9, 21.1
R = oxiranyl, 78.2, 19.2
R = isopropyl, 83.4, 25.0
R = trifluoromethyl, 76.6, 19.0
R = methoxycarbonyl, 73.8, 8.1
R = methyl, 81.9, 24.4
R = H, 79.5, 24.9
R = propargyl, 81.1, 22.4
R = acetoxy, 86.2, 22.8
R = amino, 85.6, 21.8
R = cyano, 73.1, 13.4
R = 2-hydroxyethyl, 84.6, 20.3
R = methylsulfonyl, 75.6, 13.8
R = hydroxymethyl, 81.0, 22.9
R = chloromethyl, 81.7, 23.5
R = dimethylamino, 85.2, 21.6
R = mercapto, 78.1, 18.5
R = dimethylphosphino, 78.2, 18.8
R = carbamoyl, 77.4, 11.6
R = cyclopropyl, 82.2, 22.1
R = trifluoromethoxy, 80.9, 23.2
R = methylthio, 78.5, 18.8
R = silyl, 72.6, 18.6
R = methoxy, 82.8, 25.2
R = 2-oxopropyl, 83.2, 26.7